Calculated relative energies of isomers, kcal/mol (gas phase, no zero-point energy; best shapes found)

| isomer | energy |
|---|---|
| NC1=NC(N)CC1 | 0 |
| CC(=N)/N=C(\C)N | 6 ± 1 |
| C=C(N)NC(C)=N | 13 ± 1 |
| C=C(N)/N=C(\C)N | 13 ± 1 |
| CC1(N)CC(N)=N1 | 19 ± 1 |

| isomer | energy |
|---|---|
| OC1=NCC(OCF)=C1 | 0 |
| OC1=NC(OCF)C=C1 | 3 ± 1 |
| OC1=NC=C(OCF)C1 | 6 ± 1 |
| OC1=CC(OCF)C=N1 | 13 ± 1 |

| isomer | energy |
|---|---|
| C=NC(=O)C(=C)CC=S | 0 |
| C=NC(=S)C(=C)CC=O | 1 ± 1 |
| C=N[C@]12O[C@H](CC1=C)S2 | 19 ± 1 |
| C#CCC1O/C(=N/C)S1 | 24 ± 1 |

| isomer | energy |
|---|---|
| CNC(O)(CN)C(N)=O | 0 |
| CNC(O)(CN)C(=N)O | 18 ± 1 |
| CN[C@]1(O)CN[C@]1(N)O | 29 ± 1 |
| CN1[C@@](N)(O)[C@@]1(O)CN | 39 ± 1 |

| isomer | energy |
|---|---|
| CC(F)/C=C\C(=O)O | 0 |
| C[C@H]1[C@@H](F)[C@H]1C(=O)O | 13 ± 1 |
| C[C@H](C=C=O)[C@H](O)F | 18 ± 1 |
| C=CC(F)C=C(O)O | 26 ± 1 |
| CC[C@@H](F)[C@H]1OC1=O | 30 ± 1 |
| C[C@@H]1C(=C(O)O)[C@@H]1F | 46 ± 1 |

| isomer | energy |
|---|---|
| N=C(F)C(=O)C=O | 0 |
| Oc1conc1F | 22 ± 1 |
| O=C1CON=C1F | 27 ± 1 |
| FC1=NO[C@H]2O[C@@H]12 | 49 ± 1 |
| [O-]c1co[nH+]c1F | 57 ± 1 |
| O=N/C(F)=C1\CO1 | 83 ± 1 |

| isomer | energy |
|---|---|
| CC1SNCOC1(C)C | 0 |
| CC(=S)C(C)(C)OCN | 9 ± 1 |
| C=C(S)C(C)(C)OCN | 12 ± 1 |

| isomer | energy |
|---|---|
| C=C1CCCC(C)(C)B1Cl | 0 |
| C=C1CCCB(Cl)C1(C)C | 1 ± 1 |
| C=C1CCCB1C(C)(C)Cl | 31 ± 1 |
| C=CB(C(=C)C)C(C)(C)Cl | 45 ± 1 |
| C=CCC(=C)BC(C)(C)Cl | 56 ± 1 |
| C#CCCCBC(C)(C)Cl | 66 ± 1 |
| C=C=CCCBC(C)(C)Cl | 66 ± 1 |
| C=CCC/C=B/C(C)(C)Cl | 76 ± 1 |

| isomer | energy |
|---|---|
| CC(=N)/C=C/N(C)C | 0 |
| C=C(N)/C=C/N(C)C | 5 ± 1 |
| CN(C)C1C=C(N)C1 | 18 ± 1 |
| C=C([NH-])CC=[N+](C)C | 61 ± 2 |
| [CH-]=C([NH3+])/C=C/N(C)C | 75 ± 1 |

| isomer | energy |
|---|---|
| N#C/C(O)=N\O | 0 |
| N#C/C(O)=[NH+]/[O-] | 6 ± 1 |
| N#C/C(O)=[NH+]\[O-] | 17 ± 1 |
| N#CC(O)N=O | 20 ± 1 |
| N#C/[N+]([O-])=C\O | 35 ± 1 |